Loss of carbon dioxide: 5 computed examples (gas phase, no zero-point energy; products apart; closed-shell steps only; from a machine-learned potential, ±3 kJ/mol)

(barrier, reaction energy; kJ/mol)
O=C(O)c1noc(CO)n1 → O=C=O.OCc1ncno1: 307, -42
CO[SiH2]/C=C(/C)OC=O → C/C=C/[SiH2]OC.O=C=O: 311, -71
CC1(CC(=O)O)OCCO1 → CC1(C)OCCO1.O=C=O: 322, -28
C=C(C(=O)O)C(O)Cl → C=CC(O)Cl.O=C=O: 325, -7
C=CC(=N)/C(=C/N)OC=O → C=CC(=N)/C=C/N.O=C=O: 337, -83